Calculated reactions (gas phase, no zero-point energy; relative to the pair in contact; from a machine-learned potential)

Reactant: ClCC1CC1.[Cl-]
Product: C=CCCCl.[Cl-]
Barrier: 31.2 ± 0.4 kcal/mol


Reactant: ClCC1CC1.[C-]#N
Product: N#CCC1CC1.[Cl-]
Barrier: 14.9 ± 0.5 kcal/mol

Reactant: ClCC1CC1.[C-]#N
Product: C#N.C=C1CC1.[Cl-]
Barrier: 23.8 ± 0.5 kcal/mol

Reactant: ClCC1CC1.[C-]#N
Product: [CH2-]C(CCl)CC#N
Barrier: 42.6 ± 0.5 kcal/mol

Reactant: ClCC1CC1.[C-]#N
Product: [CH2-]CC(C#N)CCl
Barrier: 46.6 ± 0.5 kcal/mol

Reactant: ClCC1CC1.[C-]#N
Product: C#N.[CH2-]C/C=C\Cl
Barrier: 54.9 ± 0.5 kcal/mol


Reactant: NCCl.[C-]#N
Product: C#N.C=N.[Cl-]
Barrier: 2.7 ± 0.4 kcal/mol

Reactant: NCCl.[C-]#N
Product: C=N.[C-]#[NH+].[Cl-]
Barrier: 4.1 ± 0.4 kcal/mol

Reactant: NCCl.[C-]#N
Product: N#CCN.[Cl-]
Barrier: 14.3 ± 0.4 kcal/mol

Reactant: NCCl.[C-]#N
Product: [C-]#[N+]CN.[Cl-]
Barrier: 24.4 ± 0.4 kcal/mol


Reactant: ClCBr.[C-]#N
Product: N#CCCl.[Br-]
Barrier: 11.9 ± 0.5 kcal/mol

Reactant: ClCBr.[C-]#N
Product: N#CCBr.[Cl-]
Barrier: 16.9 ± 0.3 kcal/mol


Reactant: CCCCl.[C-]#N
Product: CCCC#N.[Cl-]
Barrier: 13.7 ± 0.4 kcal/mol

Reactant: CCCCl.[C-]#N
Product: C#N.C=CC.[Cl-]
Barrier: 23.8 ± 0.4 kcal/mol

Reactant: CCCCl.[C-]#N
Product: C=C.CCl.[C-]#N
Barrier: 73.3 ± 0.5 kcal/mol


Reactant: C#CCCCl.[CH2-]C#N
Product: C#CC=C.CC#N.[Cl-]
Barrier: 9.9 ± 0.6 kcal/mol

Reactant: C#CCCCl.[CH2-]C#N
Product: C#CCCCC#N.[Cl-]
Barrier: 12.2 ± 0.6 kcal/mol

Reactant: C#CCCCl.[CH2-]C#N
Product: [CH-]=C(CC#N)CCCl
Barrier: 14.6 ± 0.6 kcal/mol

Reactant: C#CCCCl.[CH2-]C#N
Product: N#CC/C=[C-]\CCCl
Barrier: 17.7 ± 0.6 kcal/mol

Reactant: C#CCCCl.[CH2-]C#N
Product: C#CC[CH-]Cl.CC#N
Barrier: 21.4 ± 0.6 kcal/mol


Reactant: CCl.[CH2-]C#N
Product: CCC#N.[Cl-]
Barrier: 6.2 ± 0.3 kcal/mol

Reactant: CCl.[CH2-]C#N
Product: CC#N.[CH2-]Cl
Barrier: 19.6 ± 0.3 kcal/mol


Reactant: CSCCl.[CH2-]C#N
Product: CSCCC#N.[Cl-]
Barrier: 9.5 ± 0.5 kcal/mol

Reactant: CSCCl.[CH2-]C#N
Product: CC#N.CS[CH-]Cl
Barrier: 11.5 ± 0.5 kcal/mol

Reactant: CSCCl.[CH2-]C#N
Product: CC#N.[CH2-]SCCl
Barrier: 18.3 ± 0.5 kcal/mol

Reactant: CSCCl.[CH2-]C#N
Product: CCC#N.[S-]CCl
Barrier: 20.8 ± 0.5 kcal/mol

Reactant: CSCCl.[CH2-]C#N
Product: C[S-].N#CCCCl
Barrier: 31.9 ± 0.5 kcal/mol


Reactant: CC#CCCl.[CH2-]C#N
Product: CC#CCCC#N.[Cl-]
Barrier: 6.2 ± 0.6 kcal/mol

Reactant: CC#CCCl.[CH2-]C#N
Product: C=C=C(C)CC#N.[Cl-]
Barrier: 9.5 ± 0.6 kcal/mol

Reactant: CC#CCCl.[CH2-]C#N
Product: CC#N.C[C-]=C=CCl
Barrier: 10.5 ± 0.6 kcal/mol

Reactant: CC#CCCl.[CH2-]C#N
Product: C/C(=[C-]/CCl)CC#N
Barrier: 10.6 ± 0.6 kcal/mol

Reactant: CC#CCCl.[CH2-]C#N
Product: C/[C-]=C(/CCl)CC#N
Barrier: 11.5 ± 0.6 kcal/mol

Reactant: CC#CCCl.[CH2-]C#N
Product: C=C=C=C.CC#N.[Cl-]
Barrier: 12.1 ± 0.6 kcal/mol


Reactant: O=[N+]([O-])CCl.[CH2-]C#N
Product: N#CC[N+]([O-])([O-])CCl
Barrier: 5.5 ± 0.6 kcal/mol

Reactant: O=[N+]([O-])CCl.[CH2-]C#N
Product: N#CC[O-].O=NCCl
Barrier: 13.9 ± 0.6 kcal/mol

Reactant: O=[N+]([O-])CCl.[CH2-]C#N
Product: C=C=NCCl.O=N[O-]
Barrier: 27.2 ± 0.6 kcal/mol


Reactant: FC(F)(F)OCCl.[CH2-]C#N
Product: CC#N.FC(F)(F)O[CH-]Cl
Barrier: 11.0 ± 0.7 kcal/mol

Reactant: FC(F)(F)OCCl.[CH2-]C#N
Product: N#CCCOC(F)(F)F.[Cl-]
Barrier: 11.1 ± 0.7 kcal/mol

Reactant: FC(F)(F)OCCl.[CH2-]C#N
Product: N#CCCCl.[O-]C(F)(F)F
Barrier: 16.4 ± 0.7 kcal/mol


Reactant: ClCC1CC1.[CH2-]C#N
Product: N#CCCC1CC1.[Cl-]
Barrier: 10.3 ± 0.6 kcal/mol

Reactant: ClCC1CC1.[CH2-]C#N
Product: C=C1CC1.CC#N.[Cl-]
Barrier: 17.7 ± 0.6 kcal/mol

Reactant: ClCC1CC1.[CH2-]C#N
Product: CC#N.Cl[CH-]C1CC1
Barrier: 22.1 ± 0.6 kcal/mol

Reactant: ClCC1CC1.[CH2-]C#N
Product: CC#N.ClCC1[CH-]C1
Barrier: 30.1 ± 0.6 kcal/mol

Reactant: ClCC1CC1.[CH2-]C#N
Product: [CH2-]C(CCl)CCC#N
Barrier: 38.2 ± 0.6 kcal/mol

Reactant: ClCC1CC1.[CH2-]C#N
Product: [CH2-]CC(CCl)CC#N
Barrier: 42.0 ± 0.7 kcal/mol

Reactant: ClCC1CC1.[CH2-]C#N
Product: C=CCCCC#N.[Cl-]
Barrier: 44.4 ± 2.1 kcal/mol